Easiest reactions found, calculated (gas phase, electronic energies; products apart, ions in contact; closed-shell steps only; from a machine-learned potential)

**CCCCC(=O)N(N)S**
* CCCCC(=O)N([NH3+])[S-], barrier 122 ± 3 kJ/mol   energy change 74 ± 3 kJ/mol
* NN(S)C1(O)CCCC1, barrier 346 ± 3 kJ/mol   energy change 21 ± 3 kJ/mol

**CSC1NCCC=C1F**
* C=S.FC1=CNCCC1, barrier 172 ± 3 kJ/mol   energy change 105 ± 3 kJ/mol
* CS.FC1=CCCN=C1, barrier 192 ± 3 kJ/mol   energy change 71 ± 3 kJ/mol
* CS.FC1=CNCC=C1, barrier 218 ± 3 kJ/mol   energy change 91 ± 3 kJ/mol
* CSC1CCNC=C1F, barrier 228 ± 9 kJ/mol   energy change -6 ± 3 kJ/mol
* CSC1[NH2+]CC=C[C-]1F, barrier 299 ± 3 kJ/mol   energy change 248 ± 3 kJ/mol
* C=NC(SC)/C(F)=C\C, barrier 350 ± 9 kJ/mol   energy change 79 ± 3 kJ/mol
* CSC1=C=CCCN1.F, barrier 398 ± 3 kJ/mol   energy change 188 ± 3 kJ/mol

**C/C=C(/N=C\O)C(=S)OC**
* CC/C(=N\C=O)C(=S)OC, barrier 120 ± 3 kJ/mol   energy change -18 ± 3 kJ/mol

**CCC(N)/N=C(/C)O**
* CCC(N)NC(C)=O, barrier 157 ± 2 kJ/mol   energy change -42 ± 2 kJ/mol

**CCC/C(C)=C(/S)Cl**
* CCCC(C)=C=S.Cl, barrier 207 ± 2 kJ/mol   energy change 72 ± 2 kJ/mol

**CCC1(OC)CN(C)C1**
* C=C(CC)OC.C=NC, barrier 268 ± 9 kJ/mol   energy change 42 ± 3 kJ/mol
* CCC(C)(/C=N/C)OC, barrier 313 ± 9 kJ/mol   energy change -57 ± 3 kJ/mol
* C.CC1CN(C)CC1=O, barrier 390 ± 3 kJ/mol   energy change -99 ± 3 kJ/mol

**NSC1=COCNC(F)O1**
* F.NSC1=COCN=CO1, barrier 184 ± 3 kJ/mol   energy change 61 ± 3 kJ/mol
* C=N[C@H](F)O[C@H](C=O)SN, barrier 184 ± 3 kJ/mol   energy change 32 ± 3 kJ/mol
* C=NC(F)O/C(=C\O)SN, barrier 185 ± 3 kJ/mol   energy change 38 ± 3 kJ/mol
* C=N[C@H](F)O[C@@H](C=O)SN, barrier 192 ± 3 kJ/mol   energy change 32 ± 3 kJ/mol
* NSC(=O)COC/N=C/F, barrier 198 ± 3 kJ/mol   energy change -21 ± 3 kJ/mol
* NSC(=O)[C@H]1OCN[C@H]1F, barrier 204 ± 3 kJ/mol   energy change -77 ± 3 kJ/mol
* NS/C(O)=C/OC/N=C/F, barrier 231 ± 3 kJ/mol   energy change 48 ± 3 kJ/mol

**N[C@]12C[C@H](C[SiH2]1)O2**
* C=C(N)[SiH2]CC=O, barrier 119 ± 2 kJ/mol   energy change -42 ± 2 kJ/mol
* NC1=CC(O)C[SiH2]1, barrier 194 ± 2 kJ/mol   energy change -70 ± 2 kJ/mol

**C=C1N=CC1OO**
* C=C=N/C=C/OO, barrier 131 ± 2 kJ/mol   energy change -11 ± 2 kJ/mol
* C#[N+]C(=C)C=O.[OH-], barrier 168 ± 9 kJ/mol   energy change 71 ± 9 kJ/mol

**C=CCSC(N)C(=O)CO**
* C=CCS[C@]1(CO)O[C@H]1N, barrier 138 ± 3 kJ/mol   energy change 82 ± 3 kJ/mol
* C=CCS.N=CC(=O)CO, barrier 213 ± 9 kJ/mol   energy change 90 ± 3 kJ/mol
* C[C@H]1CS[C@H](C(=O)CO)N1, barrier 253 ± 3 kJ/mol   energy change -70 ± 3 kJ/mol
* C=CCS[C@H](N)[C@@]1(O)CO1, barrier 256 ± 3 kJ/mol   energy change 79 ± 3 kJ/mol
* C=CCSC(N)C=O.C=O, barrier 444 ± 3 kJ/mol   energy change 113 ± 3 kJ/mol

**C[C+]1C=CC2(C=C1)CC2CC#N**
* C=CC#N.[CH2+]c1ccc(C)cc1, barrier 173 ± 4 kJ/mol   energy change 33 ± 4 kJ/mol

**CC(C)(C)C[CH+]CCO**
* C[C+](C)C(C)CCCO, barrier 53 ± 2 kJ/mol   energy change -53 ± 2 kJ/mol
* C[C+](C)CC(C)CCO, barrier 118 ± 2 kJ/mol   energy change -52 ± 2 kJ/mol
* C[C+](C)CCCCCO, barrier 129 ± 2 kJ/mol   energy change -54 ± 2 kJ/mol
* C/C=C\CO.C[C+](C)C, barrier 167 ± 2 kJ/mol   energy change 24 ± 2 kJ/mol